Lowest calculated barriers found (electronic energies, gas phase; products apart; closed-shell steps only)

**CCCC(=O)/C(C)=N\N**
- CCC/C(O)=C(\C)N=N: activation energy 49 ± 3 kJ/mol, ΔE = 42 ± 3 kJ/mol
- CCC/C([O-])=C(\C)[NH+]=N: activation energy 279 ± 3 kJ/mol, ΔE = 52 ± 3 kJ/mol
- CC/C=C(O)/C(C)=N\N: activation energy 297 ± 3 kJ/mol, ΔE = 53 ± 3 kJ/mol


**C/C(=C\F)C(C)(O)C=O**
- CC(=O)C(O)/C(C)=C/F: activation energy 211 ± 3 kJ/mol, ΔE = -25 ± 3 kJ/mol
- C/C(=C\F)[C@@]1(C)O[C@@H]1O: activation energy 229 ± 3 kJ/mol, ΔE = 62 ± 3 kJ/mol
- C=C1[C@@H](F)[C@@H](O)[C@]1(C)O: activation energy 252 ± 3 kJ/mol, ΔE = 60 ± 3 kJ/mol
- CC(=O)/C(C)=C/F.[C-]#[O+].[H][H]: activation energy 268 ± 3 kJ/mol, ΔE = 85 ± 3 kJ/mol
- C=C(C=O)/C(C)=C/F.O: activation energy 298 ± 3 kJ/mol, ΔE = 43 ± 3 kJ/mol
- C[C@]1(C=O)O[C@@]1(C)CF: activation energy 305 ± 3 kJ/mol, ΔE = 46 ± 3 kJ/mol
- C=C1[C@@H](F)OC[C@]1(C)O: activation energy 317 ± 9 kJ/mol, ΔE = -18 ± 3 kJ/mol
- C.C/C(=C\F)C(=O)C=O: activation energy 395 ± 3 kJ/mol, ΔE = 45 ± 3 kJ/mol


**N#C/N=C(\C=O)CN**
- C#N.N#CCN.[C-]#[O+]: activation energy 255 ± 2 kJ/mol, ΔE = 5 ± 2 kJ/mol
- N=C=NC(=C=O)CN: activation energy 263 ± 2 kJ/mol, ΔE = 41 ± 2 kJ/mol
- NC[C@@]12N=C=N[C@@H]1O2: activation energy 312 ± 2 kJ/mol, ΔE = 291 ± 2 kJ/mol
- N#CN=C=COCN: activation energy 315 ± 2 kJ/mol, ΔE = 129 ± 2 kJ/mol


**C/C=C(/CCC)C(C)[SiH3]**
- CCC[C@@]1(CC)[SiH2][C@@H]1C: activation energy 247 ± 3 kJ/mol, ΔE = 45 ± 3 kJ/mol
- C=C.C=C(CC)C(C)[SiH3]: activation energy 247 ± 3 kJ/mol, ΔE = 106 ± 3 kJ/mol
- CCC/C(=C/C[SiH3])CC: activation energy 312 ± 3 kJ/mol, ΔE = -9 ± 3 kJ/mol
- CCC[C@@H]1[C@@H](C)[C@]1(C)[SiH3]: activation energy 312 ± 3 kJ/mol, ΔE = 20 ± 3 kJ/mol
- C.C=C/C(=C\[SiH3])CCC: activation energy 343 ± 3 kJ/mol, ΔE = 68 ± 3 kJ/mol